Lowest calculated barriers found (electronic energies, gas phase; machine-learned potential, ±3 kJ/mol)

reaction, reaction energy, barrier (kJ/mol)
O=P(O)(O)OP(=O)(O)OCCl -> O=P([O-])(OCCl)O[P+](O)(O)O | +42 | 44